Easiest reactions found, calculated (gas phase, no zero-point energy; reactants and products apart; ±0.8 kcal/mol)

Reactions of FC(F)=C(F)Cl.NPC1CC1

| product | reaction energy (kcal/mol) | barrier (kcal/mol) | kind |
|---|---|---|---|
| NC(F)(F)C(F)(Cl)PC1CC1 | -37.6 | 37.7 |  |
| Cl.FC(F)=C(F)NPC1CC1 | -9.5 | 46.6 |  |
| NPC(F)(F)C(F)(Cl)C1CC1 | -40.8 | 51.0 |  |

---

Reactions of O=C1C[C@@H](O)[C@]2(O)NCN[C@H]12

| product | reaction energy (kcal/mol) | barrier (kcal/mol) | kind |
|---|---|---|---|
| NCN[C@@H]1C(=O)C[C@@H](O)C1=O | +7.1 | 37.4 |  |
| O.O=C1CC(O)C2=C1NCN2 | +16.4 | 63.3 | loss of water |
| O=C1CNC/N=C(/O)C(O)C1 | +8.1 | 71.6 |  |
| O=C1CNCNC(=O)C(O)C1 | -7.0 | 90.4 |  |